Computed reactions, easiest found (gas phase, electronic energies; relative to the pair in contact; products in contact; from a machine-learned potential, ±4 kJ/mol)

reaction, barrier, reaction energy (kJ/mol)
CC(=O)[O-].CC(Br)c1ccc(F)cc1 -> CC(=O)OC(C)c1ccc(F)cc1.[Br-] | 59 | -64
CC(=O)[O-].CC(Br)c1ccc(F)cc1 -> CC=C1C=CC(F)(OC(C)=O)C=C1.[Br-] | 113 | 38
BrCCc1ccco1.CC(=O)[O-] -> CC(=O)OCCc1ccco1.[Br-] | 61 | -79
BrCCc1ccco1.CC(=O)[O-] -> CC(=O)O/C(=C\C=C/[O-])CCBr | 264 | 77
BrCCc1ccco1.CC(=O)[O-] -> CC(=O)O/C=C\C=C(/[O-])CCBr | 275 | 52
CC(=O)[O-].CC(Br)C(=O)O -> C/C(Br)=C(/[O-])O.CC(=O)O | 53 | 42
CC(=O)[O-].CC(Br)C(=O)O -> CC(=O)OC(C)C(=O)O.[Br-] | 58 | -80
CC(=O)[O-].CC(Br)C(=O)O -> C=CC(=O)O.CC(=O)O.[Br-] | 81 | -72